Calculated barriers (gas phase, electronic energies; ±0.6 kcal/mol)

reaction, barrier (kcal/mol)
C=C=C(NCC)OC#N -> CCNC#CCN=C=O | 14.9
C=C=C(NCC)OC#N -> C=C/C(=N/CC)OC#N | 47.6
C=C=C(NCC)OC#N -> C=C.C=CC(=N)OC#N | 48.2
C=C=C(NCC)OC#N -> C#C/C(=[NH+]/CC)C(=N)[O-] | 70.5